[R]CN=C=O with hydrazine (addition): computed barriers for 5 substituents R (electronic energies, gas phase; relative to separate molecules; closed-shell steps only; lowest routes found; ±2 kJ/mol)

R = propynyl: CC#CCN=C=O.NN → CC#CC/N=C(/O)NN

barrier, kJ/mol
NCN=C=O.NN → NC/N=C(/O)NN: 172
CC#CCN=C=O.NN → CC#CC/N=C(/O)NN: 143
COCN=C=O.NN → COC/N=C(/O)NN: 139
NN.O=C=NC[SiH3] → NN/C(O)=N\C[SiH3]: 148
NN.O=C=NCC(F)(F)F → NN/C(O)=N\CC(F)(F)F: 149